Substituent effects on [R]C1CC2CCCC1C2, calculated (gas phase, electronic energies; closed-shell steps only; lowest routes found; from a machine-learned potential, ±0.6 kcal/mol)

R = carbamoyl: NC(=O)[C@@H]1C[C@@H]2CCC[C@H]1C2 → C[C@@H](C(N)=O)[C@@H]1CC=CCC1

| R | barrier relative to R = H (kcal/mol) | reaction energy (kcal/mol) |
|---|---|---|
| H | 0.0 | +12.3 |
| silyl | +19.6 | +13.5 |
| hydroxy | +19.7 | +11.7 |
| mercapto | +20.5 | +12.6 |
| carbamoyl | +21.6 | +13.1 |
(R = H: 92.5 kcal/mol)